Calculated reactions, lowest barriers found (gas phase, no zero-point energy; reactants and products apart; machine-learned potential)

reactant: C#CCO/N=C(\OC)OC=C
product: C=C=CC(N=O)(OC)OC=C
reaction energy: +7.7 ± 0.8 kcal/mol
barrier: 44.0 ± 0.8 kcal/mol

reactant: C#CCO/N=C(\OC)OC=C
product: C#C.C#CCONC(=O)OC
reaction energy: +11.8 ± 0.8 kcal/mol
barrier: 55.6 ± 0.8 kcal/mol

reactant: C#CCO/N=C(\OC)OC=C
product: C#CC=O.C=COC(=N)OC
reaction energy: -30.5 ± 0.8 kcal/mol
barrier: 64.7 ± 0.8 kcal/mol

reactant: CC#CC(=O)C/C(C)=N/CS
product: CC#CC(=O)C/C(C)=[NH+]/C[S-]
reaction energy: +21.3 ± 0.8 kcal/mol
barrier: 32.2 ± 0.8 kcal/mol

reactant: CO/C(N)=C/Br.OCN1CCN1
product: COC(N)(CBr)N1CCN1CO
reaction energy: -25.6 ± 0.8 kcal/mol
barrier: 49.2 ± 0.9 kcal/mol

reactant: CCC1C=N1
product: [C-]#[N+]CCC
reaction energy: -22.4 ± 0.3 kcal/mol
barrier: 41.7 ± 0.3 kcal/mol

reactant: CCC1C=N1
product: CCCC#N
reaction energy: -45.1 ± 0.3 kcal/mol
barrier: 44.0 ± 2.0 kcal/mol

reactant: CCC1C=N1
product: C/C=C/C=N
reaction energy: -27.6 ± 0.3 kcal/mol
barrier: 50.1 ± 2.0 kcal/mol